[R]C1=CC1 with pyrrole (addition): calculated barriers against R (gas phase, electronic energies; relative to separate molecules; closed-shell steps only; lowest routes found; from a machine-learned potential, ±0.8 kcal/mol)

R = dimethylamino: CN(C)C1=CC1.c1cc[nH]c1 → CN(C)C1(n2cccc2)CC1

barrier, reaction energy (kcal/mol)
dimethylamino: 20.3, -45.0
acetamido: 36.3, -46.4
difluoromethyl: 48.0, -50.1
H: 49.0, -47.4
methyl: 56.4, -45.7